Computed reactions and barriers (gas phase, no zero-point energy; products apart; ±0.6 kcal/mol)

reactant: CCCC([CH2:1][CH2:3][NH2:4])=[O:2]
product: CCCC(=[CH2:1])[OH:2].[CH2:3]=[NH:4]
bonds: broken C1–C3, N4–H5; formed O2–H5
barrier: 48 kcal/mol
reaction energy: 34 kcal/mol

reactant: CCCC([CH2:1]CN)=[O:2]
product: CCC/C(=[CH:1]/CN)[OH:2]
bonds: broken C1–H3; formed O2–H3
barrier: 73 kcal/mol
reaction energy: 7 kcal/mol

reactant: CC[CH2:3][C:2](=O)[CH2:1]CN
product: CC[CH:3]=[C:2]=O.NC[CH3:1]
bonds: broken C1–C2, C3–H4; formed C1–H4
barrier: 90 kcal/mol
reaction energy: 31 kcal/mol

reactant: CCC[C:2]([CH2:1][CH2:4]N)=[O:3]
product: CCC[C:2][OH:3].N[CH:4]=[CH2:1]
bonds: broken C1–C2, C4–H5; formed O3–H5
barrier: 92 kcal/mol
reaction energy: 78 kcal/mol

reactant: CC[CH2:2][C:1](=O)CC[NH2:3]
product: CC[CH3:2].O=[C:1]1CC[NH:3]1
bonds: broken C1–C2, N3–H4; formed C1–N3, C2–H4
barrier: 93 kcal/mol
reaction energy: 14 kcal/mol

reactant: NCC[C:1](CC[CH3:3])=[O:2]
product: NCC[C:1]1([OH:2])CC[CH2:3]1
bonds: broken C3–H4; formed C1–C3, O2–H4
barrier: 93 kcal/mol
reaction energy: 16 kcal/mol